Isomers, calculated energies in kcal/mol (gas phase, electronic energies; best shapes found; from a machine-learned potential, ±0.8 kcal/mol)

| isomer | energy |
|---|---|
| CC[C@@]12CCN[C@]1(N)OCC2 | 0.0 |
| CCC1(CCO)CCNC1=N | 1.2 |
| CCC1(CCO)CCN=C1N | 1.5 |
| CCC1(CCN)CCOC1=N | 5.9 |
| CCC1CCNC(=N)OCC1 | 8.7 |
| CC[C@@]12[CH-]C[NH2+][C@]1(N)OCC2 | 71.1 |